Loss of hydrogen chloride, calculated barrier and reaction energy (gas phase, electronic energies; products apart; closed-shell steps only; ±3 kJ/mol)

barrier, reaction energy in kJ/mol
C#COC(O)(Cl)COC>>C#COC(=O)COC.Cl  124  2
CC(=C=CO)C(F)Cl>>C/C(C#CO)=C\F.Cl  209  102
CCC(=O)SC(C)Cl>>C=CSC(=O)CC.Cl  213  77
C/C=C(/C)C(Cl)C(C)C>>C/C=C(/C)C=C(C)C.Cl  231  65
CCC(F)(Cl)Br>>C/C=C(\F)Br.Cl  250  81
C[C@@H](F)C[C@@H](Cl)CCCl>>C=C[C@H](Cl)C[C@@H](C)F.Cl  263  83